Calculated reactions (gas phase, electronic energies; closed-shell steps only; ±3 kJ/mol)

[O-]/[C:1](=C/[c:2]1ccncc1)[OH:3] → O=[C:1]=C[C:2]1([OH:3])C=C[N-]C=C1 ([1,3] shift of a group): broken C1–O3; formed C2–O3; barrier 256 kJ/mol; energy change +230 kJ/mol